Calculated reaction path (gas phase, electronic energies; ±0.6 kcal/mol)

CO[C@H]1C[C@@H](C)[C@@H](F)CO1 → CO[C@H]1C[C@@H](C)C=CO1.F (loss of hydrogen fluoride)

23
reactant, positions in Å
C 2.58 2.15 0.41
O 1.41 1.71 -0.26
C 0.58 0.94 0.56
C -0.72 0.71 -0.20
C -1.32 -0.64 0.17
C -2.70 -0.86 -0.42
C -0.34 -1.73 -0.25
F -0.52 -2.04 -1.60
C 1.10 -1.26 -0.09
O 1.19 -0.28 0.93
H 2.31 2.77 1.28
H 3.14 2.75 -0.30
H 3.18 1.31 0.75
H 0.41 1.46 1.51
H -1.42 1.52 0.01
H -0.51 0.73 -1.27
H -1.39 -0.70 1.26
H -3.08 -1.86 -0.19
H -2.68 -0.75 -1.50
H -3.41 -0.13 -0.01
H -0.54 -2.66 0.30
H 1.77 -2.06 0.19
H 1.43 -0.85 -1.05

23
transition state, 62.0 kcal/mol above the reactant
C 2.57 2.15 0.22
O 1.35 1.67 -0.31
C 0.58 0.98 0.62
C -0.77 0.71 -0.02
C -1.34 -0.67 0.29
C -2.65 -0.93 -0.44
C -0.30 -1.69 0.00
F 0.00 -1.36 -1.96
C 1.03 -1.35 0.28
O 1.24 -0.21 1.06
H 2.38 2.80 1.08
H 3.05 2.72 -0.57
H 3.21 1.33 0.53
H 0.50 1.56 1.54
H -1.48 1.48 0.29
H -0.65 0.77 -1.10
H -1.49 -0.76 1.38
H -3.05 -1.91 -0.19
H -2.47 -0.88 -1.51
H -3.39 -0.18 -0.16
H -0.57 -2.70 -0.29
H 1.77 -2.11 0.47
H 0.94 -1.19 -0.99

23
product, +3.1 kcal/mol relative to the reactant
C 2.45 2.40 0.85
O 1.30 2.07 0.09
C 0.67 0.92 0.52
C -0.62 0.73 -0.22
C -1.34 -0.52 0.27
C -2.51 -0.88 -0.64
C -0.33 -1.64 0.35
F 0.10 -1.99 -2.66
C 0.99 -1.40 0.34
O 1.57 -0.18 0.29
H 2.20 2.48 1.91
H 2.79 3.37 0.49
H 3.24 1.66 0.71
H 0.51 0.96 1.61
H -1.24 1.62 -0.09
H -0.39 0.65 -1.29
H -1.73 -0.33 1.27
H -3.02 -1.78 -0.28
H -2.17 -1.07 -1.66
H -3.24 -0.07 -0.66
H -0.67 -2.66 0.42
H 1.73 -2.20 0.36
H 0.18 -1.91 -1.74

Changing bonds at start, saddle and product (Å; atoms numbered as listed): C7–F8 1.40, 2.01, 3.06; C9–H23 1.09, 1.29, 2.28; F8–H23 2.36, 1.36, 0.93


CC/C=C\O.[Br-] → CC/C=C/Br.[OH-] (substitution at carbon)

14
reactant, positions in Å
C -0.08 -1.11 -0.09
C 0.74 -1.84 0.66
O 1.91 -1.41 1.23
C 0.09 0.34 -0.44
C -0.87 1.24 0.34
H -0.97 -1.61 -0.47
H 0.55 -2.88 0.88
H 2.02 -0.49 0.99
H -0.09 0.51 -1.50
H 1.12 0.67 -0.26
H -0.80 2.26 -0.02
H -0.67 1.20 1.41
H -1.90 0.92 0.17
Br -1.30 2.31 -3.22

14
transition state, 73.3 kcal/mol above the reactant
C -0.20 -0.61 0.44
C 0.96 -1.21 0.63
O 2.11 -0.48 -1.09
C -0.56 0.37 -0.64
C -1.21 1.62 -0.05
H -0.97 -0.83 1.17
H 1.98 -1.49 0.57
H 1.96 -1.22 -1.69
H -1.27 -0.12 -1.31
H 0.34 0.59 -1.21
H -1.50 2.31 -0.84
H -0.51 2.13 0.61
H -2.10 1.37 0.53
Br 0.61 -2.55 2.56

14
product, +51.9 kcal/mol relative to the reactant
C -0.60 -0.76 0.62
C 0.57 -1.35 0.85
O 2.21 -0.44 -1.19
C -0.75 0.16 -0.55
C -1.03 1.60 -0.11
H -1.44 -0.91 1.29
H 1.47 -1.21 0.19
H 3.11 -0.54 -1.51
H -1.58 -0.18 -1.18
H 0.17 0.12 -1.14
H -1.17 2.26 -0.97
H -0.18 1.98 0.47
H -1.92 1.66 0.52
Br 0.77 -2.51 2.36

Bond lengths, start to saddle to product (Å; atoms in order): C2–O3 1.37, 2.20, 2.77; C2–Br14 6.03, 2.37, 1.92